Computed reactions, easiest found (electronic energies, gas phase; reactants and products apart)

Start: C=C/C=C/OC.CSC(=O)CC#N

| product | barrier (kJ/mol) | reaction energy (kJ/mol) |
|---|---|---|
| CO/C=C/C(C)N=C=CC(=O)SC | 142 ± 4 | +5 ± 4 |
| C=CCC(OC)O/C(=C\C#N)SC | 142 ± 4 | +9 ± 4 |
| CO[C@@H]1C=CCO[C@]1(CC#N)SC | 152 ± 4 | -44 ± 4 |
| CO/C=C/CCO/C(=C\C#N)SC | 197 ± 4 | +22 ± 4 |

---

Start: C=C(C)CC(=O)SC.C=C/C=C/OC

| product | barrier (kJ/mol) | reaction energy (kJ/mol) |
|---|---|---|
| CO[C@@H]1C=CCC[C@]1(C)CC(=O)SC | 106 ± 4 | -163 ± 4 |

---

Start: C=C/C=C\OC.CSC(=O)CCO

| product | barrier (kJ/mol) | reaction energy (kJ/mol) |
|---|---|---|
| CO[C@@H]1C=CC[C@@](CCO)(SC)O1 | 128 ± 4 | -57 ± 4 |

---

Start: C=C/C=C/OC.CCC(=O)SC

| product | barrier (kJ/mol) | reaction energy (kJ/mol) |
|---|---|---|
| CC[C@@]1(SC)OCC=C[C@H]1OC | 171 ± 4 | -30 ± 4 |
| C/C=C(\OC(C)/C=C/OC)SC | 174 ± 4 | +26 ± 4 |
| C=CC(COC)CSC(=O)CC | 409 ± 4 | -68 ± 4 |

---

Start: C=CC(=C)OC.CSC(=O)CF

| product | barrier (kJ/mol) | reaction energy (kJ/mol) |
|---|---|---|
| COC1=CCOC(CF)(SC)C1 | 120 ± 4 | -65 ± 4 |
| C=C(OC)C(CF)CC(=O)SC | 267 ± 9 | -110 ± 4 |

---

Start: C=CC(=C)OC.COCC(=O)SC

| product | barrier (kJ/mol) | reaction energy (kJ/mol) |
|---|---|---|
| C=C=C(CC(O)(COC)SC)OC | 203 ± 4 | +49 ± 4 |
| C=C(CCCOCC(=O)SC)OC | 284 ± 9 | -95 ± 4 |

---

Start: C=CC(=C)OC.CSC(=O)C[SiH3]

| product | barrier (kJ/mol) | reaction energy (kJ/mol) |
|---|---|---|
| COC1=CCC(C[SiH3])(SC)OC1 | 172 ± 4 | -35 ± 4 |
| C=C(OC)C(C)O/C(=C/[SiH3])SC | 184 ± 4 | +13 ± 4 |
| C=CC=C.CO[SiH2]CC(=O)SC | 225 ± 4 | -137 ± 4 |
| C=C[C@@]1(OC)C[SiH2]C[C@@H](SC)O1 | 256 ± 4 | -68 ± 4 |

---

Start: C=CC(=C)OC.CSC(=O)CC(=O)O

| product | barrier (kJ/mol) | reaction energy (kJ/mol) |
|---|---|---|
| COC1=CCOC(O)(CC(=O)SC)C1 | 132 ± 4 | -57 ± 4 |
| C=CC(C)(OC)O/C(O)=C\C(=O)SC | 135 ± 4 | +27 ± 4 |
| COC1=CCC(CC(=O)O)(SC)OC1 | 170 ± 4 | -52 ± 4 |

---

Start: C=CC(=C)OC.CSC(=O)CCl

| product | barrier (kJ/mol) | reaction energy (kJ/mol) |
|---|---|---|
| C=C=C(CC(O)(CCl)SC)OC | 195 ± 4 | +43 ± 4 |
| C=C[C@@](C)(OC)[C@@H](Cl)C(=O)SC | 209 ± 9 | -70 ± 4 |

---

Start: C=CC(=C)OC.C=CCCC(=O)SC

| product | barrier (kJ/mol) | reaction energy (kJ/mol) |
|---|---|---|
| C=C(CCC/C=C/CC(=O)SC)OC | 143 ± 4 | -95 ± 4 |
| C=CCC(CCC(=C)OC)C(=O)SC | 324 ± 4 | -95 ± 4 |

---

Start: C=CN(C)C.CSC(=O)CCCl

| product | barrier (kJ/mol) | reaction energy (kJ/mol) |
|---|---|---|
| CSC(=O)CCCC(Cl)N(C)C | 148 ± 4 | -117 ± 4 |
| CSC(O)(/C=C\N(C)C)CCCl | 221 ± 4 | -13 ± 4 |
| CSC(=O)C[C@@H](Cl)[C@@H](C)N(C)C | 244 ± 4 | -78 ± 4 |

---

Start: C=CN(C)C.CSC(=O)CCl

| product | barrier (kJ/mol) | reaction energy (kJ/mol) |
|---|---|---|
| CS/C(=C\Cl)OC(C)N(C)C | 115 ± 3 | +15 ± 3 |
| CSCC(C(=O)CCl)N(C)C | 215 ± 3 | -39 ± 3 |